Addition, calculated barrier and reaction energy (gas phase, no zero-point energy; relative to separate molecules; machine-learned potential)

(barrier, reaction energy; kJ/mol)
C=C(N)C=C=N.Clc1coc(Cl)n1 | C=C(N)/C=C(/[NH-])C1OC(Cl)=[N+]=C1Cl | 146 ± 9 | +84 ± 9
CS(=O)(=O)C=N.[SiH4] | CS(=O)([O-])=C[NH2+][SiH3] | 167 ± 2 | +8 ± 2
N=CCC(=O)O.O=[O+][O-] | N=CC(OOO)C(=O)O | 110 ± 9 | -164 ± 3
CSC=N.P | CSC(N)P | 158 ± 2 | -61 ± 2
COCC=N.NN | COCC(N)NN | 163 ± 2 | -88 ± 2
C=CC(=C)C.N=CF | C=C=C(C)CC(N)F | 189 ± 2 | -30 ± 2